Computed barriers and reaction energies (electronic energies, gas phase; reactants and products apart; ±0.6 kcal/mol)

CS[C:1](CCl)=[O:2].N[NH2:3] → CS[C:1](CCl)([OH:2])[NH:3]N (addition): broken N3-H4; formed C1-N3, O2-H4; ΔE -8.1 kcal/mol, barrier 32.0 kcal/mol

CS[C:2](=O)[CH2:1]Cl.N[NH2:3] → CS[C:2](=O)[NH:3]N.Cl[CH3:1] (exchange): broken C1-C2, N3-H4; formed C1-H4, C2-N3; ΔE -13.2 kcal/mol, barrier 64.1 kcal/mol